Calculated reaction energies (electronic energies, gas phase; products apart; from a machine-learned potential, ±2 kJ/mol)

reactant: NC(N)=C1NC(O)O1
product: NC(N)=C([O-])/[NH+]=C/O
reaction energy: 7 kJ/mol

reactant: NC(N)=C1NC(O)O1
product: NC(N)=C(O)NC=O
reaction energy: -131 kJ/mol

reactant: NC(N)=C1NC(O)O1
product: NC(N)=C([O-])/[NH+]=C\O
reaction energy: 35 kJ/mol

reactant: NC(N)=C1NC(O)O1
product: NC(N)=C(N)OC=O
reaction energy: -114 kJ/mol

reactant: NC(N)=C1NC(O)O1
product: N=C=C(N)N.O=CO
reaction energy: 22 kJ/mol